Calculated relative energies of isomers, kcal/mol (electronic energies, gas phase; best shapes found; ±0.6 kcal/mol)

isomer,energy
[O-]CCC(Cl)Oc1ccccc1,0.0
OCC[C-](Cl)Oc1ccccc1,9.4
O[CH-]CC(Cl)Oc1ccccc1,37.6

---

isomer,energy
N#CCCP(=O)(O)O,0.0
N=C1CCP(=O)(O)O1,3.6
N#CCCP(=O)([O-])[OH2+],29.6
N#CCC=P(O)(O)O,41.2
N#CC1CP1(O)(O)O,52.4

---

isomer,energy
CC(=O)NC(C)CO,0.0
C/C(O)=N/C(C)CO,13.4
C=C(O)NC(C)CO,25.6
C=C([O-])[NH2+]C(C)CO,43.6

---

isomer,energy
NC(O)NC=O,0.0
N[C@@H](O)[C@H]1NO1,64.0
N[C@@H]1NO[C@H]1O,65.1

---

isomer,energy
CC/N=C(C(=O)F)/C(C)=C/O,0.0
CC/N=C(/C(C)=C=O)C(O)F,12.0
CC/N=C1/C(C)=C(O)C1(O)F,17.6
CCN=C=C(C)/C(O)=C(\O)F,32.4
CC1=C(N2CC2)[C@@](O)(F)[C@H]1O,38.1
CC/N=C1/[C@@H](C)[C@]2(O)O[C@]12F,44.0

---

isomer,energy
CC1CNC=C(F)C1,0.0
C=C(C)CC(F)C=N,12.4
C=N/C=C(/F)CCC,15.4
C=CCNCC(=C)F,26.6
C[C-]1C[NH2+]C=C(F)C1,76.5

---

isomer,energy
CC1=C(C)C(S)=C(C)OC1,0.0
C=C(C)/C(C)=C(/S)C(C)=O,3.1
CC1=C(S)[C@@]2(C)O[C@H]2[C@H]1C,7.4

---

isomer,energy
C1=C2CSCC(C1)O2,0.0
OC1CC=C=CSC1,6.2
C1SC[C@@]23C[C@@H]2[C@@H]1O3,18.5

---

isomer,energy
CC(=O)NCP(=O)(O)O,0.0
C/C(O)=N/CP(=O)(O)O,14.1
C=C1NCP(O)(O)(O)O1,33.9

---

isomer,energy
NCCS(=O)(=O)Cl,0.0
NCS(=O)(=O)CCl,6.4
NCC=S(=O)(O)Cl,44.8
O=S1(O)(Cl)CCN1,45.8